Lowest calculated barriers found (electronic energies, gas phase; products apart, ions in contact; closed-shell steps only; ±0.5 kcal/mol)

# CC(N)C(C)(C)O

| product | barrier (kcal/mol) | reaction energy (kcal/mol) |
|---|---|---|
| C=C(C)C(C)N.O | 70 | 18 |
| C=CC(C)(C)O.N | 74 | 19 |
| CC1[NH2+]C1(C)C.[OH-] | 81 | 79 |
| C.CC(=O)C(C)N | 88 | 10 |
| CC(C)=O.CCN | 93 | 14 |